Lowest calculated barriers found (gas phase, electronic energies; products apart; closed-shell steps only)

# CC(CCl)OC(=O)CC(=O)O

| product | barrier (kcal/mol) | reaction energy (kcal/mol) | kind |
|---|---|---|---|
| C=C(O)OC(C)CCl.O=C=O | 34 ± 1 | 18 ± 1 | loss of carbon dioxide |
| C=CCCl.O=C(O)CC(=O)O | 52 ± 1 | 19 ± 1 |  |
| C/C=C\Cl.O=C(O)CC(=O)O | 53 ± 1 | 17 ± 1 |  |
| CC(CCl)O/C(O)=C/C(=O)O | 64 ± 1 | 9 ± 1 | [1,3] hydrogen shift |
| CC(CCl)OC(=O)C=C(O)O | 67 ± 1 | 8 ± 1 | [1,3] hydrogen shift |
| CC(=O)OC(C)CCl.O=C=O | 75 ± 1 | -8 ± 1 | loss of carbon dioxide |

# CC(CCC(=O)O)OC(=O)CCN

| product | barrier (kcal/mol) | reaction energy (kcal/mol) | kind |
|---|---|---|---|
| C=CCCC(=O)O.NCCC(=O)O | 53 ± 1 | 17 ± 1 |  |
| C/C=C/CC(=O)O.NCCC(=O)O | 66 ± 1 | 16 ± 1 |  |
| CC(CC=C(O)O)OC(=O)CCN | 75 ± 1 | 21 ± 1 | [1,3] hydrogen shift |
| CC(O)CCC(=O)O.NCC=C=O | 79 ± 1 | 41 ± 1 |  |
| CC(CC=C=O)OC(=O)CCN.O | 82 ± 1 | 37 ± 1 | loss of water |
| CCC(C)OC(=O)CCN.O=C=O | 84 ± 1 | -4 ± 1 | loss of carbon dioxide |
| C[C@@]1(OC(=O)CCN)CC[C@@H](O)O1 | 99 ± 1 | 13 ± 1 |  |

# C=CCCC(=O)OC(C)CCO

| product | barrier (kcal/mol) | reaction energy (kcal/mol) | kind |
|---|---|---|---|
| C=CCCC(=O)O.C=CCCO | 51 ± 1 | 17 ± 1 |  |
| C=CCC[C@@]1(O)O[C@@H](C)C[C@H]1O | 88 ± 1 | 4 ± 1 |  |
| C=CCCC(=O)OC(C)C.C=O | 94 ± 1 | 17 ± 1 | loss of formaldehyde |
| C=CCCC(=O)[C@@H](CO)[C@H](C)O | 114 ± 1 | 11 ± 1 |  |

# CC(=O)NC[C@@H](C)OC(=O)C[C@@H]1CO1

| product | barrier (kcal/mol) | reaction energy (kcal/mol) | kind |
|---|---|---|---|
| CC(=O)NCC(C)OC(=O)CCC=O | 60 ± 2 | -21 ± 1 |  |
| CC(=O)CC(=O)OC(C)CNC(C)=O | 61 ± 2 | -27 ± 1 |  |

# CC(C)OC(=O)CF

| product | barrier (kcal/mol) | reaction energy (kcal/mol) | kind |
|---|---|---|---|
| C=CC.O=C(O)CF | 51 ± 1 | 20 ± 1 | loss of propene |
| CC(C)O/C(O)=C\F | 74 ± 1 | 30 ± 1 | [1,3] hydrogen shift |
| CC(C)O.O=C=CF | 80 ± 1 | 54 ± 1 |  |
| CC(C)OCC(=O)F | 90 ± 1 | 5 ± 1 |  |

# CC(C)OC(=O)Cc1ccc(Cl)cc1

| product | barrier (kcal/mol) | reaction energy (kcal/mol) | kind |
|---|---|---|---|
| C=CC.O=C(O)Cc1ccc(Cl)cc1 | 51 ± 1 | 20 ± 1 | loss of propene |

# COC(=O)CC(C)OC(=O)CNC(C)=O

| product | barrier (kcal/mol) | reaction energy (kcal/mol) | kind |
|---|---|---|---|
| COC(=O)C[C@@H](C)O[C@]1(O)CN=C(C)O1 | 46 ± 1 | 20 ± 1 |  |
| C=C(O)OC.C=COC(=O)CNC(C)=O | 76 ± 1 | 54 ± 1 |  |
| C=NC(C)=O.COC(=O)CC(C)O[C]O | 79 ± 1 | 81 ± 1 |  |
| C.COC(=O)CC(C)OC(=O)CN=C=O | 89 ± 1 | 17 ± 1 | loss of methane |

# CC(CBr)OC(=O)CCl

| product | barrier (kcal/mol) | reaction energy (kcal/mol) | kind |
|---|---|---|---|
| C=CCBr.O=C(O)CCl | 51 ± 1 | 19 ± 1 |  |
| C/C=C\Br.O=C(O)CCl | 52 ± 1 | 18 ± 1 |  |
| CC(Br)COC(=O)CCl | 55 ± 1 | 1 ± 1 |  |
| CC(CBr)O/C(O)=C\Cl | 71 ± 1 | 25 ± 1 | [1,3] hydrogen shift |
| CC(=O)CBr.O[C]CCl | 102 ± 1 | 73 ± 1 |  |

# CC(=O)OC(C)CCC#N

| product | barrier (kcal/mol) | reaction energy (kcal/mol) | kind |
|---|---|---|---|
| C=CCCC#N.CC(=O)O | 53 ± 1 | 19 ± 1 | loss of acetic acid |
| C/C=C/CC#N.CC(=O)O | 54 ± 1 | 17 ± 1 | loss of acetic acid |
| C/C=C\CC#N.CC(=O)O | 54 ± 1 | 19 ± 1 | loss of acetic acid |
| C=C(O)OC(C)CCC#N | 75 ± 1 | 29 ± 1 | [1,3] hydrogen shift |
| C=C=O.CC(O)CCC#N | 77 ± 1 | 41 ± 1 | loss of ketene |
| CC(=O)OC(C)CC=C=N | 93 ± 1 | 27 ± 1 |  |
| CC(=O)OC1CCC(=N)C1 | 97 ± 1 | 3 ± 1 |  |
| CC(=O)CCC#N.CC=O | 98 ± 1 | 27 ± 1 | loss of acetaldehyde |

# CCCC(C)OC(=O)CCCl

| product | barrier (kcal/mol) | reaction energy (kcal/mol) | kind |
|---|---|---|---|
| C/C=C/CC.O=C(O)CCCl | 52 ± 1 | 17 ± 1 |  |
| C=CC(=O)OC(C)CCC.Cl | 60 ± 1 | 18 ± 1 | loss of hydrogen chloride |
| C=CCCC.O=C(O)CCCl | 63 ± 1 | 19 ± 1 |  |
| CCCC(C)O.O=C=CCCl | 77 ± 1 | 43 ± 1 |  |

# CC(C)OC(=O)CCCO

| product | barrier (kcal/mol) | reaction energy (kcal/mol) | kind |
|---|---|---|---|
| C=CC.O=C(O)CCCO | 52 ± 1 | 18 ± 1 | loss of propene |
| C=CCC(=O)OC(C)C.O | 73 ± 1 | 13 ± 1 | loss of water |
| CC(C)O/C(O)=C/CCO | 78 ± 1 | 24 ± 1 | [1,3] hydrogen shift |
| C=O.CCC(=O)OC(C)C | 98 ± 1 | 19 ± 1 | loss of formaldehyde |

# COCCC(C)OC(C)=O

| product | barrier (kcal/mol) | reaction energy (kcal/mol) | kind |
|---|---|---|---|
| C/C=C\COC.CC(=O)O | 53 ± 1 | 19 ± 1 | loss of acetic acid |
| C=CCCOC.CC(=O)O | 54 ± 1 | 19 ± 1 | loss of acetic acid |
| C/C=C/COC.CC(=O)O | 66 ± 1 | 18 ± 1 | loss of acetic acid |
| C=C=O.COCCC(C)O | 79 ± 1 | 39 ± 1 | loss of ketene |
| CO[C@@H]1C[C@H](C)O[C@@]1(C)O | 88 ± 1 | 6 ± 1 |  |